Easiest reactions found, calculated (gas phase, no zero-point energy; products apart; closed-shell steps only; machine-learned potential)

From C[Si](O)(C(=O)O)C(=O)N=S
→ C[Si](O)(C(=O)[O-])C(O)=[N+]=S: barrier 72 ± 9 kJ/mol; ΔE = 68 ± 9 kJ/mol
→ C[Si]1(O)C(=O)NSOC1=O: barrier 183 ± 9 kJ/mol; ΔE = -102 ± 9 kJ/mol
→ C[Si]1(O)C(=O)OSN=C1O: barrier 229 ± 9 kJ/mol; ΔE = -55 ± 9 kJ/mol

* * *

From O=C(F)C1(NO)CC1
→ F.O=C1ONC12CC2: barrier 215 ± 2 kJ/mol; ΔE = 79 ± 2 kJ/mol
→ N=C(CCO)C(=O)F: barrier 249 ± 2 kJ/mol; ΔE = -167 ± 2 kJ/mol
→ F.ON=C1CC1.[C-]#[O+]: barrier 254 ± 2 kJ/mol; ΔE = 144 ± 2 kJ/mol
→ OC1(F)ONC12CC2: barrier 264 ± 3 kJ/mol; ΔE = 93 ± 2 kJ/mol

* * *

From BrC#CNC1CCN1
→ NCC/C=N\C#CBr: barrier 183 ± 2 kJ/mol; ΔE = -41 ± 2 kJ/mol
→ NCC/C=N/C#CBr: barrier 185 ± 2 kJ/mol; ΔE = -42 ± 2 kJ/mol
→ BrC=C=NC1CCN1: barrier 330 ± 3 kJ/mol; ΔE = -63 ± 2 kJ/mol
→ CCN/C=N/C#CBr: barrier 359 ± 2 kJ/mol; ΔE = -87 ± 2 kJ/mol

* * *

From C=C1CC(C)(O)C(=C=O)N1
→ C=C(C)NC(=C=O)C(C)=O: barrier 192 ± 3 kJ/mol; ΔE = -26 ± 3 kJ/mol
→ C=C1C[C@]2(C)O[C@]2(C=O)N1: barrier 218 ± 3 kJ/mol; ΔE = -9 ± 3 kJ/mol
→ C=C(CC(C)=O)NC=C=O: barrier 236 ± 3 kJ/mol; ΔE = 8 ± 3 kJ/mol
→ C=c1cc(C)c(=C=O)[nH]1.O: barrier 264 ± 3 kJ/mol; ΔE = 27 ± 3 kJ/mol
→ C[C@]1(O)C[C@@H]2CN2C1=C=O: barrier 280 ± 3 kJ/mol; ΔE = 68 ± 3 kJ/mol